CC(Br)OC(F)(F)F with 6 partners: lowest computed barriers found (gas phase, electronic energies; relative to separate molecules; products apart, ions in contact; closed-shell steps only; machine-learned potential)

N,N-dimethylvinylamine: C=C[N+](C)(C)C(C)OC(F)(F)F.[Br-], barrier 33 ± 1 kcal/mol, ΔE +4 ± 1 kcal/mol
hydrazine: CC([NH2+]N)OC(F)(F)F.[Br-], barrier 45 ± 1 kcal/mol, ΔE -15 ± 1 kcal/mol
cyclopentadiene: C[C@@H](OC(F)(F)F)[C@@H]1C=C[C@H](Br)C1, barrier 56 ± 2 kcal/mol, ΔE -25 ± 1 kcal/mol
2-methoxybutadiene: CO/C(C)=C/CCC(Br)OC(F)(F)F, barrier 57 ± 1 kcal/mol, ΔE -18 ± 1 kcal/mol
methyl vinyl ether: CO[C@@H](C)[C@@](C)(Br)OC(F)(F)F, barrier 69 ± 1 kcal/mol, ΔE -21 ± 1 kcal/mol
formonitrile oxide: C#N.CC(Br)[O+]([O-])C(F)(F)F, barrier 73 ± 1 kcal/mol, ΔE +67 ± 1 kcal/mol